Easiest reactions found, calculated (electronic energies, gas phase; reactants and products apart; from a machine-learned potential, ±0.7 kcal/mol)

reactant: B[C@H]1C([C@H](O)C=C)=N[C@H]1C
product: B/C=C(\N=C\C)C(O)C=C
reaction energy: -10.5 kcal/mol
barrier: 14.3 kcal/mol

reactant: B[C@H]1C([C@H](O)C=C)=N[C@H]1C
product: B/C=C\C.C=CC(O)C#N
reaction energy: 1.4 kcal/mol
barrier: 54.2 kcal/mol

reactant: B[C@H]1C([C@H](O)C=C)=N[C@H]1C
product: BC1C(C)=N/C1=C/O.C=C
reaction energy: 23.5 kcal/mol
barrier: 83.5 kcal/mol

reactant: B[C@H]1C([C@H](O)C=C)=N[C@H]1C
product: BC1C(C)=N/C1=C\C=C.O
reaction energy: 5.5 kcal/mol
barrier: 84.1 kcal/mol

* * *

reactant: NOC1(N)CO1.O=C(F)C1=NN(S)S1
product: NO[C@]1(N[C@@](O)(F)C2=NN(S)S2)CO1
reaction energy: -5.0 kcal/mol
barrier: 35.6 kcal/mol